Isomers by computed energy, kcal/mol (electronic energies, gas phase; best shapes found; from a machine-learned potential, ±0.8 kcal/mol)

[N-]=[N+]=NC(=O)COC(F)(F)F  0.0
FC(F)(F)OCc1nnno1  15.1
[N-]=[N+]=N/C(O)=C\OC(F)(F)F  21.6